Isomers by computed energy, kcal/mol (gas phase, electronic energies; best shapes found; machine-learned potential, ±0.5 kcal/mol)

isomer,energy
ClCC1N=CCN1,0.0
N=CC/N=C/CCl,13.7
N=CCN/C=C/Cl,17.5